Calculated barriers (gas phase, electronic energies; relative to separate molecules; ±0.8 kcal/mol)

From C#CC1COC1.[SiH3]C/N=C\Br
- [SiH3]/C=N/C(Br)/C=C/C1COC1: barrier 33 kcal/mol